Calculated reaction path (electronic energies, gas phase; machine-learned potential, ±0.6 kcal/mol)

C=CCN=C=O.C=C[O-] → C=C/C=N\[C-]=O.C=CO (hydrogen transfer between molecules)

Start (Å)
C -0.1 -0.3 -0.6
N 0.7 0.5 -1.5
C 1.4 1.5 -1.5
O 2.2 2.4 -1.6
C -0.6 -1.5 -1.2
C -0.3 -1.9 -2.5
H 0.5 -0.5 0.3
H -1.0 0.3 -0.2
H -1.1 -2.2 -0.5
H -0.7 -2.9 -2.8
H 0.2 -1.3 -3.1
C -0.1 1.6 2.3
C -0.3 0.2 2.7
O 0.4 -0.8 2.3
H 0.7 1.9 1.6
H -0.8 2.3 2.7
H -1.1 0.1 3.4

Saddle point (Å), 12 kcal/mol above the start
C -0.3 -0.1 -0.7
N 0.7 0.6 -1.3
C 1.4 1.5 -1.6
O 2.2 2.3 -2.0
C -0.6 -1.4 -1.3
C 0.2 -2.0 -2.3
H -0.0 -0.5 0.8
H -1.3 0.4 -0.6
H -1.4 -1.9 -0.9
H -0.1 -3.1 -2.6
H 1.0 -1.6 -2.7
C -0.3 1.6 2.4
C -0.3 0.2 2.7
O 0.0 -0.8 1.9
H 0.0 1.9 1.4
H -0.6 2.3 3.1
H -0.6 -0.1 3.7

Product (Å), 11 kcal/mol from the start
C -0.7 -0.1 -0.8
N 0.2 0.9 -1.2
C 1.3 1.2 -1.6
O 2.3 1.6 -2.0
C -0.6 -1.4 -1.4
C 0.4 -1.9 -2.2
H -0.4 -0.5 0.9
H -1.7 0.2 -0.7
H -1.4 -2.1 -1.2
H 0.4 -2.9 -2.5
H 1.3 -1.3 -2.4
C -0.2 1.6 2.3
C -0.2 0.3 2.7
O -0.2 -0.8 1.9
H -0.2 1.9 1.2
H -0.2 2.4 3.0
H -0.1 0.1 3.7

Bond lengths, start to saddle to product (Å; atoms in order): C1–H7 1.10, 1.55, 1.76; H7–O14 1.97, 1.11, 1.04